Easiest reactions found, calculated (gas phase, no zero-point energy; reactants and products apart)

CO[C@H](O)[C@@H](O)C(=O)O
* CO.O=CC(O)C(=O)O, Ea = 48.3 ± 0.4 kcal/mol; energy change +16.1 ± 0.4 kcal/mol

C[C@H]1[C@H](S)[C@]1(N)O
* CC(CS)C(=N)O, Ea = 44.6 ± 0.5 kcal/mol; energy change -21.8 ± 0.5 kcal/mol
* CCC(N)(O)C=S, Ea = 52.9 ± 0.5 kcal/mol; energy change -9.6 ± 0.5 kcal/mol
* C[C@@H]1C(=N)[C@H]1S.O, Ea = 65.3 ± 0.5 kcal/mol; energy change +25.7 ± 0.5 kcal/mol
* CC1=C(N)C1S.O, Ea = 76.3 ± 0.5 kcal/mol; energy change +33.1 ± 0.5 kcal/mol

O=S(=O)(O)OCCCl
* O=S(=O)=O.OCCCl, Ea = 37.2 ± 0.6 kcal/mol; energy change +26.0 ± 0.6 kcal/mol
* C=CCl.O=S(=O)(O)O, Ea = 63.4 ± 0.6 kcal/mol; energy change +16.5 ± 0.6 kcal/mol
* C=COS(=O)(=O)O.Cl, Ea = 67.2 ± 0.6 kcal/mol; energy change +18.9 ± 0.6 kcal/mol
* Cl.O=S1(=O)OCCO1, Ea = 74.0 ± 0.6 kcal/mol; energy change +14.3 ± 0.6 kcal/mol
* O=S1(O)(O)OC1CCl, Ea = 77.4 ± 0.6 kcal/mol; energy change +58.6 ± 0.6 kcal/mol

NC/N=C/C#CCO
* NCNC=C=C1CO1, Ea = 49.9 ± 0.6 kcal/mol; energy change +21.8 ± 0.6 kcal/mol
* C=C=C=C=NCN.O, Ea = 80.3 ± 0.6 kcal/mol; energy change +19.9 ± 0.6 kcal/mol
* NC/N=C/C=C1\CO1, Ea = 80.9 ± 0.6 kcal/mol; energy change +0.3 ± 0.6 kcal/mol

C=NCC(=N)F.NOCCCS
* C=NCC(=N)NOCCCS.F, Ea = 28.4 ± 0.8 kcal/mol; energy change -10.1 ± 0.8 kcal/mol

C=CCCCC.CS/C(C)=C/S
* CCCCCCC(C)(C=S)SC, Ea = 25.3 ± 0.8 kcal/mol; energy change -25.8 ± 0.8 kcal/mol

C=C(N)C(C=N)OC(=S)Cl
* N=C1C[C@H](N)[C@H]1OC(=S)Cl, Ea = 44.3 ± 0.7 kcal/mol; energy change +3.0 ± 0.7 kcal/mol
* N=C1C[C@H](N)[C@@H]1OC(=S)Cl, Ea = 45.2 ± 0.8 kcal/mol; energy change +4.4 ± 0.7 kcal/mol
* N=C[C@H]1O[C@@H](Cl)SCC1=N, Ea = 54.9 ± 0.8 kcal/mol; energy change -3.0 ± 0.7 kcal/mol
* N=CC1=C(N)CSC(Cl)O1, Ea = 61.0 ± 0.7 kcal/mol; energy change -14.8 ± 0.7 kcal/mol
* N=C1CNCC1OC(=S)Cl, Ea = 82.8 ± 2.1 kcal/mol; energy change -7.4 ± 0.7 kcal/mol

C=C=C/N=C1\CCCO1
* C=C/C=N\C1=CCCO1, Ea = 33.4 ± 0.6 kcal/mol; energy change -7.3 ± 0.6 kcal/mol
* C=C1C=N[C@H]2OCC[C@@H]12, Ea = 77.5 ± 0.6 kcal/mol; energy change -26.6 ± 0.7 kcal/mol